Calculated reactions, lowest barriers found (electronic energies, gas phase; products apart; closed-shell steps only; from a machine-learned potential)

reaction, barrier, reaction energy (eV)
C=CC(CC)(CC)OC >> C=C/C(=C/C)CC.CO  3.03 ± 0.02  0.56 ± 0.02
C=CC(CC)(CC)OC >> C=C=C(CC)CC.CO  3.26 ± 0.02  1.13 ± 0.02
C=C=NC1=NCCC1 >> [C]1CN2CCCC2=N1  1.75 ± 0.02  1.19 ± 0.02
C=C=NC1=NCCC1 >> CC#[N+]C1=CCC[N-]1  2.81 ± 0.09  2.17 ± 0.09
C=C=NC1=NCCC1 >> C=C/N=C1/CCC=N1  3.62 ± 0.02  -0.50 ± 0.02
C=C=NC1=NCCC1 >> C#CN=C=NCCC  3.88 ± 0.09  1.21 ± 0.02
C=C(CO)NC(=O)CC >> C=CNC(=O)CC.C=O  3.13 ± 0.03  0.94 ± 0.03
C=C(CO)NC(=O)CC >> C#CCO.CCC(=N)O  3.27 ± 0.03  2.18 ± 0.03
C=C(CO)NC(=O)CC >> C=C=CO.CCC(=N)O  3.29 ± 0.03  2.04 ± 0.03
C=C(CO)NC(=O)CC >> CC(=N)CO.CC=C=O  3.46 ± 0.03  1.51 ± 0.03
C=C(CO)NC(=O)CC >> C=C(CO)N=C=O.CC  3.81 ± 0.03  0.82 ± 0.03
C=C(CO)NC(=O)CC >> CCC1N/C(=C/O)CO1  3.97 ± 0.03  0.98 ± 0.03
C=C(CO)NC(=O)CC >> CCC1N/C(=C\O)CO1  4.15 ± 0.03  0.84 ± 0.03
CSC(Cl)/C(Cl)=C\F >> C=S.FC/C(Cl)=C/Cl  1.99 ± 0.02  1.05 ± 0.02
CSC(Cl)/C(Cl)=C\F >> C=S.FC/C(Cl)=C\Cl  2.17 ± 0.02  1.10 ± 0.02